Calculated reaction path (gas phase, electronic energies; ±2 kcal/mol)

CB(N=O)C1(C)CCN1 → C=C(C)B(C)N=O.C=N (retro-[2+2] cycloaddition)

Reactant (Å):
C 2.105 -0.563 -1.240
B 0.764 -0.902 -0.478
N 0.467 -2.161 -0.118
O 0.169 -3.250 0.246
C -0.320 0.217 -0.063
C -0.815 0.946 -1.296
C -1.392 -0.188 0.972
C -0.516 0.513 2.021
N 0.348 1.104 0.956
H 1.894 -0.259 -2.266
H 2.574 0.279 -0.730
H 2.810 -1.390 -1.269
H 0.013 1.392 -1.847
H -1.507 1.742 -1.009
H -1.340 0.263 -1.964
H -1.596 -1.249 1.114
H -2.332 0.334 0.795
H 0.061 -0.174 2.638
H -1.005 1.240 2.666
H 0.079 2.067 0.784

Transition state (Å), 58 kcal/mol above it:
C 2.112 -0.579 -0.764
B 0.666 -0.911 -0.221
N 0.346 -2.160 0.151
O 0.009 -3.240 0.494
C -0.527 0.185 -0.104
C -0.777 0.706 -1.529
C -1.801 -0.267 0.532
C 0.164 0.852 2.033
N -0.043 1.282 0.747
H 2.078 -0.377 -1.835
H 2.473 0.323 -0.269
H 2.828 -1.380 -0.595
H 0.147 1.029 -2.006
H -1.471 1.548 -1.502
H -1.226 -0.079 -2.136
H -2.454 -0.948 -0.004
H -2.264 0.389 1.255
H 0.678 -0.088 2.159
H 0.174 1.584 2.825
H -0.649 2.091 0.680

Product (Å), at 8 kcal/mol:
C 1.718 -0.991 -0.797
B 0.241 -1.237 -0.286
N 0.000 -2.312 0.500
O -0.234 -3.220 1.217
C -1.012 -0.346 -0.641
C -0.865 0.544 -1.844
C -2.133 -0.339 0.094
C 1.111 1.817 2.317
N 0.767 1.832 1.094
H 1.754 -1.093 -1.883
H 2.006 0.030 -0.546
H 2.446 -1.676 -0.369
H -0.042 1.246 -1.698
H -1.777 1.111 -2.027
H -0.635 -0.038 -2.738
H -2.976 0.288 -0.171
H -2.245 -0.961 0.972
H 2.160 1.946 2.568
H 0.417 1.676 3.146
H -0.238 1.682 1.006

Bond lengths, start to saddle to product (Å; atoms in order): C5–N9 1.51, 1.47, 3.30; C7–C8 1.54, 2.71, 4.49